Isomers by computed energy, eV (electronic energies, gas phase; best shapes found; ±0.03 eV)

C=C1[C@@H](O)C[C@@H](C#N)[C@H]1Cl < C=C1[C@@H]2C[C@@H](C(=N)O2)[C@H]1Cl < C=C(C=O)[C@H](Cl)[C@@H](C)C#N < C[C@]12O[C@H]1C[C@@H](C#N)[C@H]2Cl < C/C(=C/Cl)C(O)/C=C\C#N < OC1CC=C=NC/C1=C\Cl
0.00, 0.05, 0.09, 0.24, 0.60, 1.85

BNSN(C)C(=S)C(=C)C < CSC1=[N+](C)SN[BH-]2CC21 < BNSN(C)C(=C=C)SC
0.00, 1.07, 1.26

O=C1CC(=NO)C1 < CC(=O)CC#[N+][O-] < C=C=NOC(C)=O < CC(=O)C=C=NO
0.00, 0.15, 0.19, 0.34

O=C1CC(Cl)(BO)CO1 < CC(Cl)(B=O)COC=O < CC1(Cl)BOC(=O)OC1 < CC(Cl)(BOC=O)C=O < BOC(=O)OCC(=C)Cl < BOC(=O)O/C=C(\C)Cl
0.00, 0.22, 0.31, 0.94, 1.44, 1.45

O=C=NBC1=CC1 < O=C1NBC2=C1C2 < BNC(=O)C1=C=C1 < OC1=NBC2=C1C2
0.00, 0.68, 1.88, 2.03

CC(C)(C)/C=C/C=[O+]/[B-](F)(F)F < CC1(C)CC1/C=C\[OH+][B-](F)(F)F < CC(C)(C)[C@@H]1[C@H]2[C@@H]1[O+]2[B-](F)(F)F
0.00, 0.80, 2.52